Ring closure (ring of 4): 10 computed examples (electronic energies, gas phase; closed-shell steps only; from a machine-learned potential)

barrier, reaction energy in kJ/mol
CCC(=C=S)C=O | CCC1=COC1=S | 116 ± 2 | 88 ± 2
C=CC(=S)C(C)(O)Cl | CC(O)(Cl)C1=CCS1 | 125 ± 2 | 5 ± 2
C=CC(BC)=C=O | CBC1=CCC1=O | 154 ± 2 | 61 ± 2
C#CCP(C)C | C[P+]1(C)C=[C-]C1 | 195 ± 2 | 166 ± 2
C=C(F)C(=C)OCC | CCOC1=C(F)CC1 | 204 ± 3 | 43 ± 2
CC(Cl)/C(C=O)=C/CN | C[C@@H](Cl)C1=CO[C@@H]1CN | 214 ± 3 | 89 ± 3
C#CON(C)C(O)F | C[N+]1(C(O)F)C=[C-]O1 | 216 ± 2 | 163 ± 3
CSCC#CCl | C[S+]1C[C-]=C1Cl | 221 ± 2 | 210 ± 2
C#CCSC | C[S+]1C=[C-]C1 | 249 ± 2 | 246 ± 1
C#CC(N)CCC | CCCC1[C-]=C[NH2+]1 | 252 ± 2 | 236 ± 2